Isomers by computed energy, kcal/mol (electronic energies, gas phase; best shapes found; ±0.6 kcal/mol)

CC(=O)/C(C)=C(\C)NC=O  0.0
CC(=N)C(C)(C=O)C(C)=O  8.6
C=C(NC=O)/C(C)=C(/C)O  9.4
C=C(N)C(C)(C=O)C(C)=O  12.7
C=C1N[C@H](O)[C@]1(C)C(C)=O  20.6
C[C@@]1(O)CC2=N[C@H](O)[C@@]21C  64.2

---

CC(C)CCNC=O  0.0
CC(C)C1CNCO1  17.7
CC(C)/C=C/NCO  24.0
C=NCC(O)C(C)C  24.6
CC(C)/C=C\NCO  25.5
CC(C)=CCNCO  27.6

---

CC(C)C(=N)C(C)Br  0.0
C/C(Br)=C(/N)C(C)C  2.0
C/C(Br)=C(/[NH3+])[C-](C)C  63.2

---

C[C@H]1[C@H]2CCO[C@]1(C)C[C@H]2F  0.0
C[C@H]1O[C@]2(C)C[C@@H](F)[C@H]1[C@@H]2C  1.4
C=C[C@@H]1[C@H](C)[C@](C)(O)C[C@H]1F  10.8
C=C[C@H](CC)[C@H](F)CC(C)=O  15.7

---

OC1(CF)CCOC1  0.0
C[C@H](F)[C@]1(O)CCO1  4.9
COCCC(=O)CF  8.8
COCC/C(F)=C\O  21.8
COCC/C(O)=C\F  22.0

---

C/C=C(\C)NCC(=O)O  0.0
C=C1O[C@H](C)[C@](C)(N)O1  9.1
C=C1NC[C@H](O)O[C@H]1C  15.9
C=C(O)OC(C)C(C)=N  22.1
C=C(O)O/C(C)=C(\C)N  25.5